Calculated reaction energies (electronic energies, gas phase; reactants and products apart; closed-shell steps only; machine-learned potential)

C[NH:3]C(=N)OO.FCC(C[C:1]#[N:2])C1=NS1>>C[N:3](C(=N)OO)[C:1](CC(CF)C1=NS1)=[NH:2]
broken N3–H4; formed C1–N3, N2–H4
ΔE = -6.0 ± 1.1 kcal/mol

* * *

C[CH:1](C1CC1)[O:2][CH2:3]C=[O:4]>>C(=[CH2:3])[OH:4].C[C:1](C1CC1)=[O:2]
broken C1–H5, O2–C3; formed O4–H5
ΔE = 3.2 ± 0.4 kcal/mol

O=CC[O:3][CH:2](C1CC1)[CH3:1]>>C1CC1[CH:2]=[CH2:1].O=CC[OH:3]
broken C1–H4, C2–O3; formed O3–H4
ΔE = 15.6 ± 0.4 kcal/mol

CC(OCC=O)[CH:1]1[CH2:2][CH2:3]1>>CC(OCC=O)[CH2:1][CH:3]=[CH2:2]
broken C1–C2, C3–H4; formed C1–H4
ΔE = -4.8 ± 0.4 kcal/mol

C[CH:1]([O:2]CC=O)[CH:3]1CC1>>C[CH:1]=[C:3]1CC1.O=CC[OH:2]
broken C1–O2, C3–H4; formed O2–H4
ΔE = 24.9 ± 0.4 kcal/mol

* * *

CC(=S)[C:1]#C/C=C(/C)[OH:2]>>CC(=S)[CH:1]=C=CC(C)=[O:2]
broken O2–H3; formed C1–H3
ΔE = -4.7 ± 0.7 kcal/mol

CC(=S)[C:1]#C/C=C(\O)[CH3:2]>>CC(=S)[CH:1]=C=CC(O)=[CH2:2]
broken C2–H3; formed C1–H3
ΔE = 6.5 ± 0.6 kcal/mol

C/C(O)=C/[C:4]#[C:3]C([CH3:1])=[S:2]>>C/C(O)=C/[CH:4]=[C:3]1/C(=[CH2:1])[S:2]1
broken C1–H5; formed S2–C3, C4–H5
ΔE = 9.4 ± 0.6 kcal/mol

CC(=[S:1])[C:2]#[C:3]/[CH:4]=[C:5](/C)[OH:6]>>Cc1[s:1][cH:4][c:3]([C:5](C)=[O:6])[cH:2]1
broken C4–C5, O6–H7; formed S1–C4, C2–H7, C3–C5
ΔE = -49.7 ± 0.6 kcal/mol

* * *

CC([C:3](C)(C)[S:2][CH3:1])=[O:4]>>CC(=[C:3](C)C)[OH:4].[CH2:1]=[S:2]
broken C1–H5, S2–C3; formed O4–H5
ΔE = 39.5 ± 0.6 kcal/mol

CSC(C)(C)C([CH3:1])=[O:2]>>CSC(C)(C)C(=[CH2:1])[OH:2]
broken C1–H3; formed O2–H3
ΔE = 10.8 ± 0.6 kcal/mol

CS[C:1](C)([CH3:2])[C:3](C)=O>>CS[C:1](C)=[CH2:2].C[CH:3]=O
broken C1–C3, C2–H4; formed C3–H4
ΔE = 28.7 ± 0.6 kcal/mol

CC(=O)[C:2](C)([S:1]C)[CH3:3]>>CC(=O)[CH:2](C)[CH2:3][S:1]C
broken S1–C2, C3–H4; formed S1–C3, C2–H4
ΔE = 3.0 ± 0.6 kcal/mol

* * *

CN1[C@@H:1](N=O)[S:2][C:3](=O)[C@@H:4]1O>>C[N+](/[CH:1]=N\[O-])=[CH:4]\O.O=[C:3]=[S:2]
broken C1–S2, C3–C4
ΔE = 20.7 ± 0.7 kcal/mol

C[N:1]1[C@@H](N=O)SC(=O)[C@@H:2]1[OH:3]>>C[NH:1]C(N=O)SC(=O)[CH:2]=[O:3]
broken N1–C2, O3–H4; formed N1–H4
ΔE = 16.1 ± 0.7 kcal/mol

CN1[C@@H](O)C(=O)S[C@@H:1]1N=[O:2]>>CN1C(O)C(=O)S/[C:1]1=N\[OH:2]
broken C1–H3; formed O2–H3
ΔE = -24.4 ± 0.7 kcal/mol

* * *

N/C=C(\Cl)C=[NH:2].N[C:1]#CN=S>>N[C:1](=C=N[S-])[NH:2]/C=C(/Cl)C=[NH2+]
formed C1–N2
ΔE = -27.1 ± 2.2 kcal/mol

* * *

OCOP(F)C(/C(=C/[OH:1])[SH:2])=[S:3]>>OCOP(F)/C(=C(\C=[O:1])[SH:2])[SH:3]
broken O1–H4, S2–H5; formed S2–H4, S3–H5
ΔE = -5.4 ± 0.8 kcal/mol

OCOP(F)C(/C(=[CH:1]/O)[SH:2])=[S:3]>>OCOP(F)/C(=C1\[CH:1](O)[S:2]1)[SH:3]
broken S2–H4; formed C1–S2, S3–H4
ΔE = 9.9 ± 0.8 kcal/mol

OCOP(F)[C:3](/C(=[CH:1]/O)[SH:2])=[S:4]>>OCOP(F)[C@:3]1([SH:4])C(=[S:2])[C@H:1]1O
broken S2–H5; formed C1–C3, S4–H5
ΔE = 26.2 ± 0.8 kcal/mol

* * *

CC(C)(C)[O:3][NH:2][CH3:1]>>CC(C)(C)[OH:3].[CH2:1]=[NH:2]
broken C1–H4, N2–O3; formed O3–H4
ΔE = -17.1 ± 0.5 kcal/mol

C[NH:1][O:2][C:3](C)(C)C>>C[NH+:1]([O-:2])[C:3](C)(C)C
broken O2–C3; formed N1–C3
ΔE = 13.6 ± 0.5 kcal/mol

CN[O:1][C:2](C)(C)[CH3:3]>>CN[OH:1].C[C:2](C)=[CH2:3]
broken O1–C2, C3–H4; formed O1–H4
ΔE = 20.1 ± 0.5 kcal/mol

* * *

CCCC[CH:1]1[CH2:2][CH2:3]1>>CCCC[CH2:1][CH:2]=[CH2:3]
broken C1–C3, C2–H4; formed C1–H4
ΔE = -5.2 ± 0.3 kcal/mol

CCCC[CH:1]1[CH2:2][CH2:3]1>>CCCC[C:1](=[CH2:2])[CH3:3]
broken C1–H4, C2–C3; formed C3–H4
ΔE = -8.7 ± 0.3 kcal/mol

* * *

CS/C=C(/O)C[NH:3][O:2][CH3:1]>>CS/C=C(/O)C[NH2:3].[CH2:1]=[O:2]
broken C1–H4, O2–N3; formed N3–H4
ΔE = -22.1 ± 0.6 kcal/mol

CS/C=C(/O)[CH2:3][NH:2][O:1]C>>CS/C=C(/O)[CH:3]=[NH:2].C[OH:1]
broken O1–N2, C3–H4; formed O1–H4
ΔE = -24.6 ± 0.6 kcal/mol

* * *

CC#[C:1][S:2][C:3](=O)[Cl:4]>>CC#[C:1][C:3](=O)[S:2][Cl:4]
broken C1–S2, C3–Cl4; formed C1–C3, S2–Cl4
ΔE = 5.7 ± 0.5 kcal/mol

CC#[C:1][S:2]C(Cl)=[O:3]>>CC#[C:1][O:3]C(Cl)=[S:2]
broken C1–S2; formed C1–O3
ΔE = 30.6 ± 0.5 kcal/mol

* * *

C=C1C(NC[NH2:3])[C:1]1=[O:2]>>C=C1[C@@H]2NC[NH:3][C@:1]12[OH:2]
broken N3–H4; formed C1–N3, O2–H4
ΔE = -12.7 ± 0.6 kcal/mol